Calculated reactions, lowest barriers found (electronic energies, gas phase; reactants and products apart; closed-shell steps only; from a machine-learned potential)

**CCCCC(S)CC**

| product | barrier (kcal/mol) | reaction energy (kcal/mol) |
|---|---|---|
| C/C=C\CCCC.S | 70.5 ± 0.6 | 20.9 ± 0.6 |
| CCC=S.CCCC | 78.3 ± 0.6 | 21.4 ± 0.6 |
| CC.CCCCC=S | 79.5 ± 0.6 | 21.6 ± 0.6 |
| C=CC.CCC(C)S | 94.3 ± 2.1 | 22.5 ± 0.6 |
| C.C=CCC(S)CC | 96.5 ± 2.1 | 20.1 ± 0.6 |

* * *

**NC/C(S)=C\F**

| product | barrier (kcal/mol) | reaction energy (kcal/mol) |
|---|---|---|
| NCC(=S)CF | 55.3 ± 0.4 | -1.1 ± 0.4 |
| C=N.F/C=C/S | 84.6 ± 0.4 | 25.4 ± 0.4 |

* * *

**C=C1CC1F.O=NC1=CC1=O**

| product | barrier (kcal/mol) | reaction energy (kcal/mol) |
|---|---|---|
| O=N[C@H]1C(=O)[C@@H]1CC1=C(F)C1 | 32.1 ± 2.1 | -19.9 ± 0.8 |
| O=C1C=C1NOCC1=C(F)C1 | 33.7 ± 2.1 | -15.8 ± 0.8 |

* * *

**CC1=C(CN)CC(O)N1**

| product | barrier (kcal/mol) | reaction energy (kcal/mol) |
|---|---|---|
| C/C(N)=C(\CN)CC=O | 42.1 ± 0.6 | 6.3 ± 0.6 |
| CC(=N)C(CN)CC=O | 45.7 ± 0.6 | 3.8 ± 0.6 |
| Cc1[nH]ccc1CN.O | 54.2 ± 0.6 | -3.5 ± 0.7 |
| CC1=C(CN)CC=N1.O | 54.5 ± 0.7 | 10.6 ± 0.6 |
| C=C(CN)C(C)NC=O | 71.8 ± 0.6 | 0.2 ± 0.6 |
| CC1=N[C@H](O)C[C@@H]1CN | 77.1 ± 0.6 | -3.9 ± 0.6 |
| CC(=N)/C(=C\CO)CN | 77.6 ± 0.6 | 13.3 ± 0.6 |

* * *

**C=CCCC=C.FCCC#CS**

| product | barrier (kcal/mol) | reaction energy (kcal/mol) |
|---|---|---|
| C=CCCCCC(S)=C=CCF | 31.3 ± 0.9 | -25.5 ± 0.8 |

* * *

**C=CC(=O)C(=O)NC**

| product | barrier (kcal/mol) | reaction energy (kcal/mol) |
|---|---|---|
| C=CC(=O)/C(O)=N\C | 51.3 ± 0.6 | 18.9 ± 0.6 |
| C=CC1(O)C(=O)N1C | 53.2 ± 0.6 | 43.1 ± 0.6 |
| CNC(=O)C1=CCO1 | 54.5 ± 0.6 | 27.2 ± 0.6 |
| C=C=C(O)C(=O)NC | 77.1 ± 0.6 | 20.6 ± 0.6 |